Calculated reactions (gas phase, no zero-point energy; products in contact; closed-shell steps only; machine-learned potential)

reactant: CC#[C:3][n:1]1ccc[cH:2]1
product: CC#[C:3][CH:2]1C=CC=[N:1]1
bonds: broken N1-C3; formed C2-C3
barrier: 55.4 ± 0.6 kcal/mol
reaction energy: 7.4 ± 0.6 kcal/mol

reactant: C(#C[CH3:2])n1ccc[cH:1]1
product: C(=[C-][N+]1=CC=C[CH2:1]1)=[CH2:2]
bonds: broken C2-H3; formed C1-H3
barrier: 78.8 ± 0.6 kcal/mol
reaction energy: 49.9 ± 0.6 kcal/mol

reactant: C[C:4]#[C:3][n:1]1ccc[cH:2]1
product: C[C:4]1=[C:3]2[N:1]=CC=C[CH:2]21
bonds: broken N1-C2; formed C2-C3, C2-C4
barrier: 81.7 ± 0.6 kcal/mol
reaction energy: 26.7 ± 0.6 kcal/mol

reactant: C(#[C:3]n1cc[cH:2][cH:1]1)[CH3:4]
product: C(=[C:3]1N2C=C[CH2:2][CH:1]21)=[CH2:4]
bonds: broken C4-H5; formed C1-C3, C2-H5
barrier: 96.1 ± 0.6 kcal/mol
reaction energy: 38.8 ± 0.6 kcal/mol

reactant: CC#C[n:1]1cc[cH:3][cH:2]1
product: CC#C/[N:1]=C/C=[C:3]=[CH2:2]
bonds: broken N1-C2, C3-H4; formed C2-H4
barrier: 104.5 ± 0.6 kcal/mol
reaction energy: 41.2 ± 0.6 kcal/mol

---

reactant: c1c[n:1]([F:3])[cH:2]c1
product: C1=C[CH:2]([F:3])[N:1]=C1
bonds: broken N1-F3; formed C2-F3
barrier: 40.2 ± 2.1 kcal/mol
reaction energy: -36.5 ± 0.4 kcal/mol

reactant: c1cc[n:1]([F:2])c1
product: C1=CC=[N+:1]=C1.[F-:2]
bonds: broken N1-F2
barrier: 45.7 ± 2.0 kcal/mol
reaction energy: 45.4 ± 2.0 kcal/mol